Calculated reaction energies (gas phase, no zero-point energy; machine-learned potential, ±2 kJ/mol)

reaction, reaction energy (kJ/mol)
CC1(/N=C/O)CO1>>CC1(NC=O)CO1  -35
CC1(/N=C/O)CO1>>C/C(C=O)=N/CO  -9
CC1(/N=C/O)CO1>>C=C(CO)/N=C/O  -25
CC1(/N=C/O)CO1>>CC1=NC(O)CO1  -101
CC(=O)/C=C/CC(C)(N)[O-]>>CC(=O)CC(N)/C=C(\C)[O-]  -25
C#C[C@@]1(N)SCOC[C@@H]1N>>C=C=C(N)C(N)COC=S  +6
C#C[C@@]1(N)SCOC[C@@H]1N>>C1OC[C@@H]2NC[C-]3[NH2+][C@@]32S1  +137